Computed activation energies (gas phase, no zero-point energy; closed-shell steps only)

{
 "reactant": "C#CC/C(O)=C/C#N",
 "reactions_kj_mol": [
  {
   "product": "C#CCC(=O)C=C=N",
   "barrier": 183,
   "error": 2,
   "type": "[1,5] hydrogen shift"
  }
 ]
}
{
 "reactant": "C/C(=C(\\Br)C=N)C(C)C",
 "reactions_kj_mol": [
  {
   "product": "CC(C)=C(C)/C(Br)=C\\N",
   "barrier": 194,
   "error": 3,
   "type": "[1,5] hydrogen shift"
  },
  {
   "product": "CC1C(Br)=CNC1(C)C",
   "barrier": 271,
   "error": 3
  }
 ]
}
{
 "reactant": "C=C(C)/C(C)=C(\\[SiH3])CC",
 "reactions_kj_mol": [
  {
   "product": "CCC(=[SiH2])C(C)=C(C)C",
   "barrier": 247,
   "error": 9,
   "type": "[1,5] hydrogen shift"
  },
  {
   "product": "CC(C)=C(C)C1([SiH3])CC1",
   "barrier": 306,
   "error": 3
  }
 ]
}